Computed reactions, easiest found (gas phase, no zero-point energy; reactants and products apart; closed-shell steps only)

Reactions of CCC/C=C(\Cl)C(C)(O)F

| product | reaction energy (kcal/mol) | barrier (kcal/mol) | kind |
|---|---|---|---|
| CCC/C=C(\Cl)C(C)=O.F | 7.4 ± 0.7 | 43.1 ± 0.7 | loss of hydrogen fluoride |
| C=C(O)/C(Cl)=C/CCC.F | 18.4 ± 0.7 | 57.2 ± 0.7 | loss of hydrogen fluoride |
| CCCC[C@@]1(Cl)O[C@@]1(C)F | 11.5 ± 0.7 | 68.0 ± 0.7 |  |
| C=C(F)/C(Cl)=C/CCC.O | 21.3 ± 0.7 | 80.2 ± 0.7 | loss of water |
| CC(=O)F.CCC/C=C\Cl | 6.2 ± 0.7 | 80.9 ± 0.7 |  |
| C.CCC/C=C(\Cl)C(=O)F | 5.0 ± 0.7 | 86.5 ± 0.7 | loss of methane |
| CC/C=C/C(Cl)=C(/C)F.O | 19.0 ± 0.7 | 86.9 ± 0.7 | loss of water |

---

Reactions of CCO.COC(=O)OCCCl

| product | reaction energy (kcal/mol) | barrier (kcal/mol) | kind |
|---|---|---|---|
| CCOC(=O)OCCCl.CO | 0.0 ± 0.8 | 47.2 ± 0.8 |  |
| CCOC(=O)OC.OCCCl | -2.6 ± 0.8 | 48.0 ± 0.8 |  |

---

Reactions of CC/N=C(/NC)C(C)S

| product | reaction energy (kcal/mol) | barrier (kcal/mol) | kind |
|---|---|---|---|
| CCN/C(=N/C)C(C)S | 1.1 ± 0.6 | 46.7 ± 0.6 | [1,3] hydrogen shift |
| C/C=C(\N=C\C)NC.S | 24.4 ± 0.6 | 67.9 ± 0.6 | loss of hydrogen sulfide |
| CCN(C)C(=N)C(C)S | 1.8 ± 0.6 | 77.8 ± 0.6 | [1,3] shift of a group |
| C.C=N/C(NC)=C(\C)S | 26.5 ± 0.6 | 79.8 ± 0.6 | loss of methane |
| C.C/C=N/C(=C\S)NC | 24.1 ± 0.6 | 88.2 ± 0.6 | loss of methane |
| CCN=C=NC.CCS | 24.0 ± 0.6 | 92.9 ± 0.6 |  |

---

Reactions of NCSC1CN1.O=NCCOP

| product | reaction energy (kcal/mol) | barrier (kcal/mol) | kind |
|---|---|---|---|
| NCSC1CN1.[O-]/[NH+]=C/COP | -3.6 ± 0.8 | 26.6 ± 0.8 | hydrogen shift, carried by another molecule |
| CCOP.O=NNCSC1CN1 | -6.4 ± 0.8 | 68.3 ± 0.8 |  |

---

Reactions of COC(=O)OCC(F)F.NO

| product | reaction energy (kcal/mol) | barrier (kcal/mol) | kind |
|---|---|---|---|
| COC(=O)NO.OCC(F)F | -0.2 ± 0.8 | 40.7 ± 0.8 |  |
| COC(O)(ON)OCC(F)F | 2.2 ± 0.8 | 41.4 ± 0.8 | addition |
| CO.O=C(NO)OCC(F)F | 3.2 ± 0.8 | 43.8 ± 0.8 |  |
| CO.NOC(=O)OCC(F)F | 4.6 ± 0.8 | 46.7 ± 0.8 |  |
| COC(=O)ON.OCC(F)F | 0.6 ± 0.8 | 47.8 ± 0.8 |  |

---

Reactions of COC(=O)OCO.O=CO

| product | reaction energy (kcal/mol) | barrier (kcal/mol) | kind |
|---|---|---|---|
| COC(O)(OC=O)OCO | 12.6 ± 0.4 | 17.7 ± 0.4 | addition |
| COC(=O)OCOC(O)O | 2.2 ± 0.4 | 39.8 ± 0.4 | addition |
| COC(=O)OCOC=O.O | 3.3 ± 0.4 | 47.0 ± 0.4 |  |